Calculated relative energies of isomers, kcal/mol (gas phase, electronic energies; best shapes found)

isomer,energy
CC1(C)CCC[OH+]1,0.0
CC1C[OH+]C1(C)C,15.2 ± 0.3
C[C+](C)C(C)CO,19.5 ± 0.3

---

isomer,energy
CC(C)C1=NCC(O)C1,0.0
CC(C)=C1CC(O)CN1,5.5 ± 0.6
C/C(=N\CC=O)C(C)C,11.8 ± 0.6
C/N=C(\CC=O)C(C)C,14.4 ± 0.6
C=NC(CC=O)C(C)C,15.7 ± 0.6
C=N/C(=C\CO)C(C)C,25.5 ± 0.6

---

isomer,energy
CC(=C=O)OC=O,0.0
CC1(C=O)OC1=O,4.3 ± 0.3
C[C@]12O[C@H]1OC2=O,16.9 ± 0.3

---

isomer,energy
CC/C=C1/CCCOC1=O,0.0
C=CC1=C(OC)OCCC1,27.2 ± 0.4
C/C=C1/CCCOC12CO2,35.1 ± 0.4

---

isomer,energy
CC1=CCC(Br)=C1N=O,0.0
C=C1CCC(Br)=C1N=O,2.9 ± 0.6
C=C(Br)/C=C(/C)C#[N+][O-],10.7 ± 0.6
C=C1/C(=N\O)[C@]2(Br)C[C@H]12,21.2 ± 0.6
C=C1C(Br)=C(N=O)C1C,25.8 ± 2.1
CC1=C(N=O)[C@]2(Br)C[C@H]12,42.8 ± 0.6

---

isomer,energy
CC1(C)CNCOC1=O,0.0
C=NCC(C)C(=O)OC,15.7 ± 0.6
COC1=C(C)CNCO1,30.9 ± 0.6

---

isomer,energy
C=NN1/C(=C/F)P1N(C)CC,0.0
CCN(C)P(C#CF)/N=N\C,20.5 ± 0.8
C/N=N\P1#CC(F)CCN1C,29.9 ± 0.8

---

isomer,energy
CP(F)N1[C@H]2CCC[C@H]21,0.0
CCCC=C=NP(C)F,5.4 ± 0.6
CCCC#CNP(C)F,14.8 ± 0.6

---

isomer,energy
CC(=O)C(C=N)B(N)O,0.0
C=C(O)C(C=N)B(N)O,11.4 ± 0.6
CC(=O)[C@H]1B(O)N[C@@H]1N,14.6 ± 0.6

---

isomer,energy
C[C@H](Br)[C@@H]1COC[C@]1(C)O,0.0
COCC(C)(O)/C=C(/C)Br,18.7 ± 0.7
COC[C@]1(C)O[C@H]1[C@H](C)Br,26.8 ± 0.7
COC[C@]1(C)O[C@@H]1[C@@H](C)Br,27.2 ± 0.7